Lowest calculated barriers found (gas phase, electronic energies; reactants and products apart; closed-shell steps only; from a machine-learned potential)

# N[C@H]1C[C@H]1Br

| product | reaction energy (kcal/mol) | barrier (kcal/mol) |
|---|---|---|
| Br.C=CC=N | 3 ± 1 | 26 ± 1 |
| NC1(Br)CC1 | -6 ± 1 | 73 ± 1 |

---

# CN1CC(Br)=C(O)S1

| product | reaction energy (kcal/mol) | barrier (kcal/mol) |
|---|---|---|
| CN(S)CC(Br)=C=O | 11 ± 1 | 59 ± 1 |
| C=NCC(Br)C(O)=S | -15 ± 1 | 59 ± 1 |

---

# CC1SC(=C=S)C(=O)P1C

| product | reaction energy (kcal/mol) | barrier (kcal/mol) |
|---|---|---|
| CC1SC2=C(OC2=S)P1C | 32 ± 1 | 36 ± 1 |
| C=CP(C)C(=O)C(S)=C=S | 20 ± 1 | 61 ± 2 |
| C=CP(C)C(=O)C(=S)C=S | 25 ± 1 | 64 ± 1 |
| C=PC(C)SC(=C=O)C=S | 22 ± 1 | 65 ± 1 |
| CC(=S)P(C)C(=O)C=C=S | 15 ± 1 | 74 ± 1 |
| C=CSC(=C=S)/C(O)=P\C | 36 ± 1 | 75 ± 1 |

---

# NC1(NC=O)CO1

| product | reaction energy (kcal/mol) | barrier (kcal/mol) |
|---|---|---|
| N/C(CO)=N\C=O | -21 ± 1 | 15 ± 1 |
| N=C(CO)NC=O | -20 ± 1 | 20 ± 1 |
| N=COCC(N)=O | -22 ± 1 | 37 ± 1 |
| N=C(N)COC=O | -20 ± 1 | 38 ± 1 |
| N=C1CO1.N=CO | 32 ± 1 | 43 ± 1 |
| NC1(/N=C/O)CO1 | 9 ± 1 | 49 ± 1 |

---

# CCC(=O)CN(Cl)CO

| product | reaction energy (kcal/mol) | barrier (kcal/mol) |
|---|---|---|
| CCC1(O)CN(Cl)CO1 | -4 ± 1 | 42 ± 1 |
| C=O.CCC1(O)CN1Cl | 40 ± 1 | 43 ± 1 |
| C=O.CCC(=O)CNCl | 19 ± 1 | 46 ± 1 |
| C=NCO.CCC(=O)Cl | -8 ± 1 | 47 ± 1 |
| CCC(=O)/C=N/CO.Cl | -10 ± 1 | 51 ± 1 |
| CCC(=O)C/N=C\O.Cl | -21 ± 1 | 56 ± 2 |
| CC/C(O)=C\N(Cl)CO | 11 ± 1 | 68 ± 1 |
| C/C=C(/O)CN(Cl)CO | 10 ± 1 | 74 ± 1 |

---

# C#C/C(Br)=C/O.O/C=C\Cl

| product | reaction energy (kcal/mol) | barrier (kcal/mol) |
|---|---|---|
| O[C@H]1[C@@H](Cl)C=C=C(Br)[C@@H]1O | -10 ± 1 | 34 ± 1 |
| C#C[C@](Br)(C=O)[C@@H](Cl)CO | -17 ± 1 | 42 ± 1 |
| C#C[C@](Br)(C=O)[C@H](Cl)CO | -18 ± 1 | 44 ± 1 |

---

# C=CCSC(C)C=C

| product | reaction energy (kcal/mol) | barrier (kcal/mol) |
|---|---|---|
| C=CC.C=CC(C)=S | 14 ± 1 | 40 ± 1 |
| C/C=C\C.C=CC=S | 17 ± 1 | 42 ± 1 |

---

# C=NCSC(C)(O)N=N

| product | reaction energy (kcal/mol) | barrier (kcal/mol) |
|---|---|---|
| C/C(O)=N/N.C=NC=S | 4 ± 1 | 36 ± 1 |
| C=NCS[C]C.N#N.O | 12 ± 1 | 43 ± 1 |
| CC1(O)NNCN=CS1 | -13 ± 1 | 45 ± 1 |
| C=NCS.CC(=O)N=N | 16 ± 1 | 52 ± 1 |

---

# CC1=C(Cl)C(=N)COC1

| product | reaction energy (kcal/mol) | barrier (kcal/mol) |
|---|---|---|
| C[C@H]1[C@@H]2OCC(=N)[C@]12Cl | 17 ± 1 | 70 ± 1 |
| C=C(C)C(Cl)=C=N.C=O | 45 ± 1 | 70 ± 1 |
| CC1=COCC(N)=C1Cl | 0 ± 1 | 78 ± 1 |
| C/C(=C\Cl)COCC#N | 12 ± 1 | 105 ± 1 |
| COC/C(C)=C(/Cl)C#N | 11 ± 1 | 107 ± 1 |

---

# CC/N=C1\C=CCC1OC

| product | reaction energy (kcal/mol) | barrier (kcal/mol) |
|---|---|---|
| C/C=N\C1=CCCC1OC | 2 ± 1 | 84 ± 1 |
| COC1CCC=C1N1CC1 | 19 ± 1 | 89 ± 2 |

---

# BOC=C.N=C1CCC1F

| product | reaction energy (kcal/mol) | barrier (kcal/mol) |
|---|---|---|
| BOCCNC1=C(F)CC1 | -15 ± 1 | 48 ± 1 |

---

# C[C@H]1C=C(O)[C@](C)(Cl)[C@@H](C)C1

| product | reaction energy (kcal/mol) | barrier (kcal/mol) |
|---|---|---|
| CC1=CC(O)=C(C)C(C)C1.Cl | 16 ± 1 | 43 ± 1 |
| CC1=C(C)C(O)=CC(C)C1.Cl | 17 ± 1 | 46 ± 1 |
| C[C@H]1CC(=O)[C@](C)(Cl)[C@@H](C)C1 | -6 ± 1 | 63 ± 1 |
| C[C@@H](C=C=O)C[C@H](C)[C@@H](C)Cl | 18 ± 1 | 97 ± 1 |